Isomers, calculated energies in kcal/mol (gas phase, no zero-point energy; best shapes found; ±0.5 kcal/mol)

CC(C#N)C(=O)Br < C/C=C(\Br)N=C=O < Cc1[nH+][c-]oc1Br < C/C=C(\Br)OC#N
0.0, 5.5, 36.1, 37.1